Calculated reactions (gas phase, electronic energies; relative to separate molecules; closed-shell steps only; from a machine-learned potential)

Reactions of CC1(O)C=CC(F)(F)CO1
- CC(=O)/C=C\C(F)(F)CO: barrier 47 ± 1 kcal/mol
- CC1(O)C=CC(F)=CO1.F: barrier 69 ± 1 kcal/mol
- C=C1C=CC(F)(F)CO1.O: barrier 71 ± 1 kcal/mol
- C/C(O)=C\CC(F)(F)C=O: barrier 80 ± 1 kcal/mol
- C=CC(F)(F)COC(C)=O: barrier 80 ± 1 kcal/mol
- C[C@@]1(O)O[C@H]2[C@@H]1CC2(F)F: barrier 86 ± 1 kcal/mol
- C.O=C1C=CC(F)(F)CO1: barrier 86 ± 1 kcal/mol

* * *

Reactions of C=C(N)CCC.CC(C)NO
- CCCC(C)(N)ONC(C)C: barrier 37 ± 1 kcal/mol

* * *

Reactions of C[C@@H]1CC[C@]1(P)C(C)(C)N
- C=C(P)C(C)(C)N.C=CC: barrier 59 ± 2 kcal/mol

* * *

Reactions of O=[N+]([O-])OC/C=C/CCl
- C=CC(CCl)O[N+](=O)[O-]: barrier 36 ± 1 kcal/mol
- O=C/C=C/CCl.O=NO: barrier 43 ± 1 kcal/mol
- C=C=CCCl.O=[N+]([O-])O: barrier 62 ± 1 kcal/mol

* * *

Reactions of CCC/C=C/CN=[N+]=[N-]
- C=CC(CCC)N=[N+]=[N-]: barrier 24 ± 1 kcal/mol
- CCC[C@@H]1[C@H]2CN12.N#N: barrier 41 ± 1 kcal/mol
- CCC/C=C/C=N.N#N: barrier 41 ± 2 kcal/mol
- CCC/C=C/C=N/N=N: barrier 57 ± 1 kcal/mol
- C=C=CCCC.[N-]=[N+]=N: barrier 57 ± 1 kcal/mol

* * *

Reactions of CCC/C=C/CP(=O)(OC)OC
- CCC/C=C/C=P(O)(OC)OC: barrier 63 ± 1 kcal/mol
- COP(=O)(CC1CCCC1)OC: barrier 105 ± 1 kcal/mol